Calculated reactions, lowest barriers found (electronic energies, gas phase; relative to separate molecules)

reaction, barrier, reaction energy (kcal/mol)
C=C/C=C/CC(=O)O.P>>C/C=C\C(P)CC(=O)O,34.5 ± 2.1,-21.8 ± 0.6
C=C/C=C/CC(=O)O.P>>O=C(O)CC/C=C\CP,36.2 ± 2.1,-21.7 ± 0.6
C=C/C=C/CC(=O)O.P>>O=C(O)C/C=C/CCP,49.4 ± 0.6,-21.0 ± 0.6
C=C/C=C/CC(=O)O.P>>C=CCC(P)CC(=O)O,50.7 ± 0.6,-19.4 ± 0.6
C=C/C=C\c1ccccc1.P>>PCC/C=C\c1ccccc1,50.2 ± 0.8,-20.7 ± 0.8
C=C/C=C\c1ccccc1.P>>C=C/C=C\C1=CC=CCC1P,57.8 ± 2.1,8.5 ± 0.8
C=C/C=C\c1ccccc1.P>>C=C/C=C\[C@@H]1C=CC=C[C@H]1P,63.0 ± 2.1,12.5 ± 0.8
C=C/C=C/CF.c1ccncc1>>C=C[C@@H]1[C@@H](CF)[C@@H]2C=C[C@H]1N=C2,30.0 ± 0.9,-3.0 ± 0.9
C=C/C=C/CF.c1ccncc1>>FC[C@@H]1C=CC[C@@H]2C=CC=N[C@H]12,37.8 ± 0.9,-11.4 ± 0.9
C=C/C=C/CF.c1ccncc1>>C/C=C/C(CF)c1ccncc1,75.0 ± 0.8,-23.3 ± 0.8
C=C/C=C/Br.c1ccncc1>>Br/C=C/[C@@H]1C[C@H]2C=C[C@@H]1N=C2,31.1 ± 0.8,-1.7 ± 0.8
C=C/C=C/Br.c1ccncc1>>C=C[C@@H]1[C@@H](Br)[C@@H]2C=C[C@H]1N=C2,32.5 ± 0.8,-3.5 ± 0.8
C=C/C=C/Br.c1ccncc1>>C=C[C@@H]1[C@@H]2C=C[C@@H](N=C2)[C@H]1Br,33.4 ± 0.8,-2.3 ± 0.8
C=C/C=C/Br.c1ccncc1>>Br[C@@H]1C=CC[C@H]2N=CC=C[C@@H]12,34.7 ± 0.8,-13.8 ± 0.8
C=C/C=C/Br.c1ccncc1>>Br[C@@H]1C=CC[C@H]2C=CN=C[C@@H]12,36.0 ± 0.8,-12.7 ± 0.8
C=C/C=C/Br.c1ccncc1>>Br/C=C/C1CN2C=CC1C=C2,46.2 ± 0.8,17.7 ± 0.8
C=C/C=C/Br.c1ccncc1>>C=C[C@@H]1C2C=CN(C=C2)[C@H]1Br,47.5 ± 0.8,16.5 ± 0.8